Calculated start, saddle point and product (gas phase, electronic energies; from a machine-learned potential, ±2 kJ/mol)

COCCOC → C=O.CCOC (loss of formaldehyde)

Start (Å)
C -0.12 -1.09 -2.55
O -0.15 -0.99 -1.14
C 0.60 0.10 -0.68
C 0.48 0.19 0.81
O -0.79 0.67 1.16
C -0.97 0.69 2.55
H -0.70 -1.96 -2.83
H 0.91 -1.21 -2.91
H -0.55 -0.20 -3.01
H 1.65 -0.02 -0.96
H 0.23 1.03 -1.13
H 0.64 -0.81 1.24
H 1.26 0.85 1.21
H -0.87 -0.31 2.98
H -1.97 1.07 2.75
H -0.24 1.35 3.04

Saddle point (Å), 369 kJ/mol above the start
C 0.17 -1.65 -2.57
O -0.19 -1.20 -1.28
C 0.49 -0.02 -0.94
C 0.03 0.45 0.38
O -1.19 1.92 2.16
C -0.67 1.02 3.00
H -0.36 -2.58 -2.74
H 1.25 -1.82 -2.65
H -0.13 -0.92 -3.33
H 1.58 -0.18 -0.93
H 0.30 0.76 -1.69
H -0.97 0.20 0.70
H 0.53 1.28 0.85
H -0.06 0.28 2.36
H -1.42 0.39 3.51
H 0.07 1.43 3.70

Product (Å), 25 kJ/mol from the start
C 0.41 -1.88 -2.36
O -0.02 -1.32 -1.15
C 0.59 -0.07 -0.91
C 0.07 0.48 0.39
O -1.82 2.49 2.89
C -1.26 1.49 3.27
H -0.11 -2.83 -2.49
H 1.49 -2.06 -2.35
H 0.18 -1.23 -3.21
H 1.68 -0.19 -0.87
H 0.37 0.62 -1.74
H -1.01 0.61 0.34
H 0.52 1.44 0.61
H 0.29 -0.21 1.21
H -1.77 0.52 3.32
H -0.20 1.51 3.59

Changing bonds at start, saddle and product (Å; atoms numbered as listed): C4-O5 1.41, 2.60, 3.72; C6-H14 1.09, 1.15, 3.09; C4-H14 2.60, 1.99, 1.09


C=CCC(C)CCF → C/C=C/CF.C=CC (loss of propene)

Start (Å)
C -0.49 2.31 1.18
C -1.04 1.36 0.41
C -0.99 -0.10 0.72
C -0.29 -0.96 -0.35
C -1.07 -0.97 -1.66
C 1.15 -0.52 -0.60
C 2.03 -0.55 0.62
F 2.02 -1.82 1.19
H 0.03 2.06 2.09
H -0.57 3.35 0.92
H -1.56 1.66 -0.49
H -2.02 -0.48 0.82
H -0.51 -0.25 1.69
H -0.26 -1.98 0.04
H -0.60 -1.65 -2.38
H -2.10 -1.30 -1.51
H -1.09 0.02 -2.12
H 1.17 0.50 -0.99
H 1.59 -1.16 -1.36
H 1.68 0.14 1.39
H 3.06 -0.31 0.38

Saddle point (Å), 244 kJ/mol above the start
C 0.08 2.02 0.44
C -1.21 1.46 0.31
C -1.42 0.22 0.89
C -0.25 -0.99 -0.23
C -1.07 -1.23 -1.47
C 1.03 -0.41 -0.37
C 2.09 -0.70 0.63
F 2.61 -1.99 0.46
H 0.53 1.99 1.43
H 0.31 2.94 -0.10
H -1.83 1.76 -0.52
H -2.38 -0.27 0.78
H -0.92 0.01 1.83
H -0.33 -1.76 0.53
H -0.64 -2.05 -2.05
H -2.10 -1.49 -1.24
H -1.07 -0.34 -2.10
H 0.74 1.05 -0.08
H 1.36 -0.19 -1.38
H 1.69 -0.66 1.64
H 2.92 -0.01 0.55

Product (Å), 86 kJ/mol from the start
C -0.12 2.11 0.66
C -1.48 1.53 0.51
C -2.10 0.78 1.43
C 0.20 -1.46 -0.63
C -0.81 -1.44 -1.72
C 1.43 -0.95 -0.72
C 2.39 -0.95 0.41
F 3.55 -1.64 0.07
H 0.32 1.82 1.62
H -0.14 3.19 0.60
H -2.00 1.74 -0.42
H -3.09 0.39 1.27
H -1.62 0.55 2.37
H -0.10 -1.90 0.31
H -1.14 -2.45 -1.97
H -1.70 -0.88 -1.41
H -0.41 -0.98 -2.63
H 0.54 1.75 -0.13
H 1.77 -0.49 -1.65
H 1.95 -1.43 1.29
H 2.70 0.06 0.68

Bond lengths, start to saddle to product (Å; atoms in order): C3-C4 1.54, 2.03, 3.81; C6-H18 1.09, 1.51, 2.91; C1-H18 3.27, 1.28, 1.09


NCOCB(O)O → C=N.OCB(O)O

Start (Å)
C 0.69 0.58 1.37
O -0.14 1.25 0.44
C -0.23 0.58 -0.81
N 2.10 0.68 1.15
B -1.14 -0.71 -0.84
O -1.25 -1.34 -2.04
O -1.77 -1.11 0.30
H 0.46 1.06 2.33
H 0.42 -0.47 1.43
H -0.64 1.30 -1.52
H 0.77 0.34 -1.21
H 2.38 1.65 1.03
H 2.39 0.17 0.33
H -1.82 -2.11 -2.06
H -2.32 -1.89 0.21

Saddle point (Å), 243 kJ/mol above the start
C 0.23 0.87 2.02
O 0.59 0.87 -0.20
C 0.25 0.22 -1.39
N 1.47 1.26 1.89
B -0.74 -0.98 -1.20
O -1.27 -1.57 -2.32
O -1.04 -1.42 0.07
H -0.47 1.48 2.58
H -0.05 -0.11 1.69
H -0.17 0.91 -2.14
H 1.15 -0.20 -1.88
H 1.68 2.20 2.17
H 1.73 0.95 0.89
H -1.85 -2.31 -2.17
H -1.64 -2.17 0.09

Product (Å), 49 kJ/mol from the start
C -0.05 0.69 2.54
O 0.28 1.53 -0.90
C 0.45 0.36 -1.67
N 0.98 1.04 1.88
B -0.46 -0.87 -1.28
O -0.38 -1.97 -2.10
O -1.26 -0.81 -0.18
H -0.09 0.63 3.62
H -0.94 0.41 1.98
H 0.23 0.62 -2.71
H 1.50 0.03 -1.69
H 1.75 1.27 2.51
H 0.59 1.35 0.00
H -0.93 -2.71 -1.85
H -1.79 -1.60 -0.04

Changing bonds at start, saddle and product (Å; atoms numbered as listed): C1-O2 1.42, 2.25, 3.55; N4-H13 1.01, 1.08, 1.95; O2-H13 2.76, 1.58, 0.97